Calculated barriers (gas phase, electronic energies; relative to separate molecules; from a machine-learned potential)

product, barrier (kcal/mol)

O=NC(CBr)C1CC1
O=NCC/C=C/CBr	45.2 ± 0.6
Br.C=C(N=O)C1CC1	57.7 ± 0.7  (loss of hydrogen bromide)
O/N=C(\CBr)C1CC1	63.9 ± 0.6  ([1,3] hydrogen shift)
O/N=C(/CBr)C1CC1	64.2 ± 0.6  ([1,3] hydrogen shift)
C/C(C1CC1)=[N+](\[O-])Br	70.3 ± 2.1

O=P([O-])(O)OCS
O=P(O)(O)OC[S-]	4.4 ± 0.5  ([1,5] hydrogen shift)
C=S.O=P([O-])(O)O	33.7 ± 0.5
O=P(=O)[O-].OCS	38.6 ± 0.5

C=NC1(S)CS1.S=C=NCCCl
SC1=NCS/C(=N/CCCl)SC1	25.6 ± 0.8
S=C1SCC(S)=NCN1CCCl	31.2 ± 0.9
C=NC1(SC(=S)NCCCl)CS1	33.1 ± 0.8  (addition)
S=C(CNC1(S)CS1)/N=C/CCl	46.1 ± 0.8  (addition)

CC(=O)OC(C)N=O
CC1=NOC(C)(O)O1	39.2 ± 0.6
C=CN=O.CC(=O)O	56.0 ± 0.6  (loss of acetic acid)
CC(=O)O/C(C)=N/O	68.3 ± 0.6  ([1,3] hydrogen shift)
C=C(O)OC(C)N=O	75.8 ± 0.6  ([1,3] hydrogen shift)